Lowest calculated barriers found (electronic energies, gas phase; reactants and products apart)

**ClC1=C=C2CCC2CC1**
- C=CCCC#CC(=C)Cl: barrier 145 ± 3 kJ/mol, reaction energy -30 ± 3 kJ/mol
- C=C.ClC#CC1=CCC1: barrier 239 ± 3 kJ/mol, reaction energy +131 ± 3 kJ/mol  (retro-[4+2] cycloaddition)
- ClC1=C=CCC/C=C/C1: barrier 253 ± 3 kJ/mol, reaction energy -32 ± 3 kJ/mol

**F[C@H]1[C@H]2O[C]N12.S=C1CC=NO1**
- F[C@H]1[C@H]2O[C@H]([C@H]3C=NOC3=S)N12: barrier 30 ± 4 kJ/mol, reaction energy -268 ± 4 kJ/mol  (addition)

**CS(=O)c1ccccn1.O=[O+][O-]**
- CS(=O)C1=NC=CC2OOOC12: barrier 62 ± 4 kJ/mol, reaction energy -80 ± 4 kJ/mol  (cycloaddition)
- CS(=O)C1=NC2OOOC2C=C1: barrier 67 ± 4 kJ/mol, reaction energy -96 ± 4 kJ/mol  (cycloaddition)
- CS(=O)C12N=CC=CC1OOO2: barrier 67 ± 4 kJ/mol, reaction energy -98 ± 4 kJ/mol  ([3+2] cycloaddition)

**Cl/C(=C\C1CC1)OCCBr**
- C=CBr.O=C(Cl)CC1CC1: barrier 173 ± 3 kJ/mol, reaction energy -4 ± 3 kJ/mol
- C=CC/C=C(\Cl)OCCBr: barrier 259 ± 9 kJ/mol, reaction energy -15 ± 3 kJ/mol
- O=C(Cl)C(CCBr)C1CC1: barrier 295 ± 9 kJ/mol, reaction energy -122 ± 3 kJ/mol  ([1,3] shift of a group)
- Cl[C@]1(CC2CC2)OC[C@@H]1Br: barrier 396 ± 3 kJ/mol, reaction energy -5 ± 3 kJ/mol